[1,5] shift of a group, calculated barrier and reaction energy (gas phase, electronic energies; closed-shell steps only; machine-learned potential, ±0.7 kcal/mol)

(barrier, reaction energy; kcal/mol)
C=NC1(CC)NC=N/C1=N\C>>C=NC1(CC)/C(=N\C=N)N1C  55.2  42.8
COC1=NC(=O)C(F)(Br)C1>>C=C(/N=C1/OC1(F)Br)OC  81.4  61.3
O=C1CCC2SC2=C1O>>OC1=C2CCC(O2)C1=S  64.5  36.7
CNC(=C=C=S)C(C)C>>CSC#CC(=N)C(C)C  73.9  7.8
N=C(Cl)/C=C(/S)SSN>>NSN/C(Cl)=C\C(=S)S  40.3  1.6
COCC(=O)C#CN(C)C=O>>COCC(=C=C=NC=O)OC  98.4  18.9
C=N/N=C\CO>>C=C/N=N\CO  56.5  12.0
C=C/C=C(/CS)C(=O)O>>O=C=C(/C=C\CO)CS  51.0  30.1
C=C1CC2=CC(C)=NC1C2>>C=C1CC12C=C(C)N=CC2  36.6  -5.0
COC1=[NH+]C=CC1CO>>COC1(CO)C=CC=[NH+]1  29.3  14.8